Isomers by computed energy, kcal/mol (electronic energies, gas phase; best shapes found)

C/C=C/c1ccc(C2CC2)s1 < C=CCc1ccc(CC=C)s1 < C=CCc1ccc(C2CC2)s1 < C=C/C=C1/C=CC(C2CC2)S1
0.0, 0.6 ± 0.8, 5.8 ± 0.8, 14.9 ± 0.8

---

CP(C)C1=CCC(=O)S1 < CP(C)c1ccc(O)s1 < CP(C)/C(S)=C/C=C=O < CP(C)C=C=CC(O)=S
0.0, 4.0 ± 0.6, 27.6 ± 0.6, 32.7 ± 0.6

---

C#CC(CC)/C(CN)=N/N < C#C/C(CC)=C(\CN)NN < C#CC(CC)/C(CN)=[NH+]/[NH-]
0.0, 7.6 ± 0.7, 21.6 ± 0.7

---

S[C@@H]1CCC[C@@H]1[C@H]1CS1 < SC/C=C1\CCCC1S < C=C(S)[C@H]1CCC[C@H]1S < S/C=C\[C@H]1CCC[C@H]1S < S=CC[C@H]1CCC[C@H]1S < CCC[C@@H](C=S)[C@H]1CS1 < S=CCCCCC1CS1 < S=CCCC/C=C/CS
0.0, 1.7 ± 0.6, 2.3 ± 0.6, 3.0 ± 0.6, 3.2 ± 0.6, 15.7 ± 0.6, 16.1 ± 0.6, 19.5 ± 0.6

---

C=C1CCC(N)C1=S < C=CC(=S)C(N)C=C < N/C=C/CCC#CS < C=C=C(S)C(N)C=C
0.0, 22.4 ± 0.6, 35.6 ± 0.6, 38.2 ± 0.6

---

C[C@H]1CC(=O)[C@@H]1N < C[C@@]12C[C@@]1(O)[C@@H]2N < C=C(C)C(N)[C]O
0.0, 38.0 ± 0.5, 51.1 ± 0.5

---

CC1(C)C=CCCC1CF < CC1C=C(CF)C(C)(C)C1 < C=C(CF)C(C)(C)/C=C\C < C=C[C@@H]1C(C)(C)[C@@]1(C)CF
0.0, 1.4 ± 0.7, 23.7 ± 0.7, 27.2 ± 0.7

---

CC1CNCOP1F < C=NCC(C)P(O)F < CC(CNC=O)PF < C[C-]1C[NH2+]COP1F
0.0, 8.5 ± 0.6, 15.9 ± 0.6, 57.3 ± 0.6

---

FCC1=NCN=CC1 < FC1C=NCN=CC1 < FC12CC=NCN1C2 < C=NCCC1(F)C=N1
0.0, 10.7 ± 0.6, 14.5 ± 0.6, 38.4 ± 0.6

---

C=C=C(C)C(=O)OCC < C#C/C(C)=C(\O)OCC < C=C1OC(OCC)=C1C
0.0, 23.1 ± 0.4, 28.2 ± 0.4